Lowest calculated barriers found (gas phase, no zero-point energy; relative to separate molecules; closed-shell steps only)

From C1=CCCC1.c1ccoc1
  C1=C[C@@H]2O[C@H]1[C@@H]1CCC[C@@H]12   reaction energy -11.0 ± 0.4 kcal/mol, activation energy 24.5 ± 0.4 kcal/mol
  C1=C[C@H]([C@@H]2C=COC2)CC1   reaction energy -6.3 ± 0.4 kcal/mol, activation energy 46.3 ± 0.4 kcal/mol
  C1=CC(C2CC=CC2)OC1   reaction energy -5.1 ± 0.4 kcal/mol, activation energy 67.1 ± 0.4 kcal/mol
  c1coc(C2CCCC2)c1   reaction energy -25.8 ± 0.4 kcal/mol, activation energy 88.1 ± 0.4 kcal/mol

From CP(C)C1C=CCC1.c1ccoc1
  CP(C)C1=C[C@H]([C@H]2C=COC2)CC1   reaction energy -8.4 ± 0.9 kcal/mol, activation energy 43.6 ± 0.9 kcal/mol
  CP(C)C1=C[C@H]([C@@H]2C=COC2)CC1   reaction energy -8.5 ± 0.9 kcal/mol, activation energy 43.9 ± 0.9 kcal/mol
  CP(C)[C@H]1CC=C[C@@H]1[C@H]1C=COC1   reaction energy -6.5 ± 0.9 kcal/mol, activation energy 45.0 ± 0.9 kcal/mol

From SC1C=CCC1.c1ccoc1
  S[C@H]1CC[C@H]2[C@@H]1[C@H]1C=C[C@@H]2O1   reaction energy -10.7 ± 0.8 kcal/mol, activation energy 27.6 ± 0.8 kcal/mol
  SC1=C[C@H]([C@@H]2CC=CO2)CC1   reaction energy -10.3 ± 0.8 kcal/mol, activation energy 46.5 ± 0.8 kcal/mol
  S[C@H]1C=C([C@H]2C=CCO2)CC1   reaction energy -5.2 ± 0.8 kcal/mol, activation energy 52.5 ± 0.8 kcal/mol
  S[C@H]1CC=C[C@H]1[C@@H]1C=COC1   reaction energy -4.1 ± 0.8 kcal/mol, activation energy 53.5 ± 0.9 kcal/mol
  S[C@H]1CCC=C1[C@@H]1C=CCO1   reaction energy -5.2 ± 0.8 kcal/mol, activation energy 54.6 ± 0.8 kcal/mol
  S[C@H]1C=CC[C@@H]1[C@@H]1C=CCO1   reaction energy -5.8 ± 0.8 kcal/mol, activation energy 67.3 ± 0.8 kcal/mol
  S[C@H]1CC[C@@H](c2ccoc2)C1   reaction energy -22.7 ± 0.8 kcal/mol, activation energy 93.7 ± 0.8 kcal/mol

From CSC1C=CCC1.NN
  CS[C@H]1CCC[C@H]1NN   reaction energy -18.3 ± 0.6 kcal/mol, activation energy 52.3 ± 0.6 kcal/mol

From NCC1C=CCC1.NN
  NC[C@H]1CCC[C@H]1NN   reaction energy -18.7 ± 0.6 kcal/mol, activation energy 50.4 ± 0.6 kcal/mol
  NC[C@H]1CCC[C@@H]1NN   reaction energy -19.4 ± 0.6 kcal/mol, activation energy 52.3 ± 0.6 kcal/mol

From NN.SC1C=CCC1
  NN[C@H]1CC[C@H](S)C1   reaction energy -18.7 ± 0.6 kcal/mol, activation energy 49.7 ± 0.6 kcal/mol
  NN[C@H]1CC[C@@H](S)C1   reaction energy -17.8 ± 0.6 kcal/mol, activation energy 51.1 ± 0.6 kcal/mol
  NN[C@H]1CCC[C@@H]1S   reaction energy -19.8 ± 0.6 kcal/mol, activation energy 53.2 ± 0.6 kcal/mol

From NN.[SiH3]C1C=CCC1
  NN[C@H]1CCC[C@H]1[SiH3]   reaction energy -19.8 ± 0.6 kcal/mol, activation energy 54.0 ± 0.6 kcal/mol
  NN[C@H]1CCC[C@@H]1[SiH3]   reaction energy -18.7 ± 0.6 kcal/mol, activation energy 54.6 ± 0.6 kcal/mol

From COCC1C=CCC1.NN
  COC[C@H]1CCC[C@@H]1NN   reaction energy -19.6 ± 0.7 kcal/mol, activation energy 53.8 ± 0.7 kcal/mol